Calculated start, saddle point and product (gas phase, no zero-point energy; machine-learned potential, ±0.03 eV)

c1csc(-c2cccs2)c1 → C=C=CC(=S)c1cccs1

Start (Å)
C -2.1 1.5 -1.6
C -1.6 0.6 -0.6
C -0.2 0.5 -0.6
S 0.5 1.4 -1.9
C -1.1 2.0 -2.4
C 0.6 -0.3 0.3
C 0.2 -1.0 1.4
C 1.3 -1.7 2.1
C 2.4 -1.6 1.4
S 2.3 -0.6 0.0
H -3.1 1.7 -1.7
H -2.2 0.1 0.2
H -1.1 2.6 -3.2
H -0.8 -1.0 1.8
H 1.1 -2.3 3.0
H 3.4 -2.0 1.7

Saddle point (Å), 4.53 eV above the start
C -1.9 1.5 -1.4
C -1.3 0.7 -0.6
C 0.1 0.5 -0.7
S 1.0 1.3 -1.9
C -2.0 2.6 -2.2
C 0.8 -0.4 0.2
C 0.3 -1.0 1.3
C 1.2 -1.8 2.0
C 2.5 -1.7 1.4
S 2.5 -0.7 0.1
H -3.0 2.0 -1.4
H -1.9 0.1 0.1
H -2.4 2.6 -3.2
H -0.8 -1.0 1.6
H 1.0 -2.4 2.9
H 3.4 -2.2 1.8

Product (Å), +1.92 eV from the start
C -1.9 1.5 -1.3
C -1.2 0.5 -0.7
C 0.3 0.5 -0.8
S 1.1 1.3 -1.9
C -2.6 2.4 -1.9
C 0.9 -0.4 0.2
C 0.3 -1.1 1.2
C 1.3 -1.9 1.9
C 2.6 -1.7 1.5
S 2.6 -0.6 0.1
H -2.9 3.3 -1.4
H -1.7 -0.2 -0.1
H -3.0 2.2 -2.9
H -0.7 -1.1 1.4
H 1.1 -2.5 2.8
H 3.5 -2.1 1.8

Changing bonds at start, saddle and product (Å; atoms numbered as listed): C1-H11 1.08, 1.21, 2.07; S4-C5 1.71, 3.29, 3.89; C5-H11 2.16, 1.43, 1.08


CN(C)CN(C)C(N)N → CNCN(C)C.N=CN

Start (Å)
C 2.2 -1.1 -1.5
N 1.5 0.0 -0.8
C 1.2 1.1 -1.7
C 0.3 -0.5 -0.2
N -0.3 0.5 0.7
C 0.5 0.5 2.0
C -1.7 0.3 1.0
N -2.0 -1.1 1.4
N -2.4 0.6 -0.2
H 2.4 -1.9 -0.8
H 1.6 -1.5 -2.3
H 3.1 -0.7 -1.9
H 2.2 1.5 -2.1
H 0.6 0.8 -2.5
H 0.7 1.9 -1.1
H 0.5 -1.4 0.3
H -0.5 -0.7 -1.0
H 1.5 0.7 1.7
H 0.4 -0.4 2.5
H 0.2 1.3 2.6
H -1.9 0.9 1.8
H -2.9 -1.1 1.9
H -2.1 -1.7 0.6
H -3.4 0.6 -0.1
H -2.1 1.6 -0.5

Saddle point (Å), 2.20 eV above the start
C 2.4 -1.1 -1.1
N 1.5 -0.0 -0.7
C 1.2 0.8 -1.9
C 0.3 -0.6 -0.2
N -0.4 0.4 0.6
C 0.4 0.9 1.8
C -1.9 0.1 1.0
N -2.2 -1.3 0.7
N -2.4 1.1 0.1
H 2.6 -1.7 -0.3
H 2.0 -1.8 -1.9
H 3.3 -0.7 -1.5
H 2.1 1.3 -2.2
H 0.7 0.3 -2.7
H 0.5 1.6 -1.6
H 0.5 -1.4 0.5
H -0.4 -0.9 -0.9
H 1.3 1.3 1.4
H 0.5 0.1 2.5
H -0.2 1.7 2.2
H -2.0 0.3 2.1
H -2.7 -1.7 1.5
H -2.8 -1.3 -0.1
H -3.3 1.5 0.4
H -1.0 1.3 0.0

Product (Å), +0.26 eV from the start
C 2.1 -1.7 -1.2
N 1.6 -0.4 -0.6
C 0.9 0.4 -1.6
C 0.7 -0.7 0.6
N 0.4 0.4 1.4
C 1.5 1.2 1.9
C -2.8 0.5 0.4
N -3.8 -0.2 -0.0
N -2.1 1.4 -0.2
H 2.7 -2.2 -0.4
H 1.3 -2.3 -1.5
H 2.7 -1.5 -2.0
H 1.6 0.6 -2.4
H 0.1 -0.1 -2.0
H 0.6 1.3 -1.2
H 1.3 -1.4 1.2
H -0.2 -1.2 0.2
H 2.2 1.6 1.2
H 2.1 0.5 2.5
H 1.1 2.0 2.6
H -2.5 0.2 1.4
H -4.4 -0.8 0.6
H -4.3 0.0 -0.9
H -2.5 1.6 -1.1
H -0.3 1.0 0.8

Bond lengths, start to saddle to product (Å; atoms in order): N5-C7 1.45, 1.56, 3.29; N9-H25 1.01, 1.43, 2.19; N5-H25 2.50, 1.19, 1.01


O=C(O)c1ccc(C2CO2)s1 → O=CCc1ccc(C(=O)O)s1

Start (Å)
C -0.6 -1.1 0.8
C 0.0 -1.8 -0.3
C 0.7 -0.9 -1.0
S 0.7 0.7 -0.4
C -0.3 0.2 0.9
C 1.5 -1.3 -2.2
O 1.5 -2.4 -2.7
O 2.1 -0.3 -2.8
C -0.8 1.2 1.8
C -1.4 2.5 1.4
O -0.1 2.4 1.9
H -1.2 -1.6 1.6
H -0.1 -2.8 -0.5
H 2.6 -0.6 -3.6
H -1.1 0.8 2.8
H -2.1 3.0 2.0
H -1.5 2.6 0.3

Saddle point (Å), 2.11 eV above the start
C -0.4 -1.3 0.9
C -0.0 -1.9 -0.3
C 0.5 -0.9 -1.2
S 0.4 0.7 -0.6
C -0.3 0.1 0.9
C 1.0 -1.3 -2.5
O 1.0 -2.4 -3.0
O 1.4 -0.2 -3.2
C -0.7 1.0 1.9
C -0.6 2.5 1.8
O -0.2 3.1 2.9
H -0.8 -1.8 1.7
H -0.0 -2.9 -0.5
H 1.7 -0.5 -4.1
H -1.1 0.6 2.8
H -1.6 2.8 1.5
H -0.0 2.8 1.0

Product (Å), -0.92 eV from the start
C -0.2 -0.9 0.9
C 0.3 -1.6 -0.2
C 0.3 -0.8 -1.3
S -0.3 0.8 -1.0
C -0.6 0.4 0.7
C 0.7 -1.2 -2.7
O 1.1 -2.3 -3.0
O 0.5 -0.2 -3.6
C -1.0 1.4 1.7
C 0.1 2.0 2.4
O 0.2 2.0 3.6
H -0.2 -1.4 1.9
H 0.6 -2.6 -0.3
H 0.8 -0.6 -4.4
H -1.7 0.9 2.4
H -1.6 2.2 1.2
H 0.9 2.4 1.8

Bond lengths, start to saddle to product (Å; atoms in order): C9-O11 1.43, 2.41, 2.40; C10-H16 1.08, 1.11, 2.12; C9-H16 2.21, 2.12, 1.09